Hydrogen shift, calculated (gas phase, electronic energies; closed-shell steps only; machine-learned potential, ±0.6 kcal/mol)

(reaction energy; kcal/mol)
- O=C1CCN=C2COC12 → [O-]C1=CC[NH+]=C2COC12: 43
- CCN1N=CNCC1F → CC[NH+]1N=CN[CH-]C1F: 55
- CC1NCCC12CC2 → CC1[NH2+]C[CH-]C12CC2: 69
- Cn1nc[nH]c1=O → C[NH+]1N=CN=C1[O-]: 29
- CN1CCC(CCO)=N1 → C[NH+]1CC=C(CCO)[N-]1: 35
- CCC1CNPO1 → CC[C-]1C[NH2+]PO1: 71